Reactions found by calculation (gas phase, electronic energies; relative to separate molecules; products apart, ions in contact; closed-shell steps only; from a machine-learned potential)

BrN=[C:1]1C[CH2:2]1.CC1(C)CC1[BH2:3]>>CC1(C)CC1[BH:3][CH2:2]C/[CH:1]=N/Br
broken C1–C2, B3–H4; formed C1–H4, C2–B3
barrier 1.33 ± 0.03 eV, energy change -2.25 ± 0.03 eV

CC([O:3][C@@H:2]1C[C@H](CC#N)C[CH2:1]1)=[O:4]>>CC(=[O:3])[OH:4].N#CCC1C[CH:1]=[CH:2]C1
broken C1–H5, C2–O3; formed O4–H5
barrier 2.25 ± 0.04 eV, energy change 0.65 ± 0.04 eV

C[C:3](=O)[O:2][C@H:1]1CC[C@@H](CC#N)C1>>C[CH:3]=O.N#CCC1CC[C:1](=[O:2])C1
broken C1–H4, O2–C3; formed C3–H4
barrier 3.19 ± 0.04 eV, energy change 1.10 ± 0.04 eV

CC(=O)O[C@H]1CC[C@@H]([CH2:1]C#[N:2])C1>>CC(=O)O[C@H]1CC[C@@H]([CH:1]=C=[NH:2])C1
broken C1–H3; formed N2–H3
barrier 4.06 ± 0.04 eV, energy change 1.20 ± 0.04 eV

CC(=O)O[C@H]1CC[C@@H:1]([CH2:3][C:4]#[N:5])[CH2:2]1>>CC(=O)O[C@H]1CC[C@@H:1]([N+:5]#[C-:4])[CH2:3][CH2:2]1
broken C1–C2, C3–C4; formed C1–N5, C2–C3
barrier 4.49 ± 0.04 eV, energy change 0.66 ± 0.04 eV

C[O:1][C@@H:2](C)[C@H:3](C)[BH:4]O>>C/[CH:2]=[CH:3]/C.C[O:1][BH:4]O
broken O1–C2, C3–B4; formed O1–B4
barrier 1.16 ± 0.02 eV, energy change -0.60 ± 0.02 eV

C[O:1][C@@H:2](C)[C@H:3](C)BO>>C/[CH:2]=[C:3](\C)BO.C[OH:1]
broken O1–C2, C3–H4; formed O1–H4
barrier 2.54 ± 0.02 eV, energy change 0.61 ± 0.02 eV

C[C@H](BO)[C@@H:2]([O:1]C)[CH3:3]>>CC(BO)[CH:2]=[CH2:3].C[OH:1]
broken O1–C2, C3–H4; formed O1–H4
barrier 2.81 ± 0.02 eV, energy change 0.90 ± 0.02 eV

C[C@@:2]1(C=[CH2:1])[C@H](Br)C[C@H:3]1[CH3:4]>>C/[C:2](=C\[CH3:1])C(Br)C[CH:3]=[CH2:4]
broken C2–C3, C4–H5; formed C1–H5
barrier 2.46 ± 0.03 eV, energy change -0.12 ± 0.03 eV

C=C[C@@]1(C)[C@H](C)[CH2:1][C@H:2]1[Br:3]>>C=C[C@@]1(C)[C@H](C)[CH:1]=[CH:2]1.[BrH:3]
broken C1–H4, C2–Br3; formed Br3–H4
barrier 2.62 ± 0.03 eV, energy change 1.14 ± 0.03 eV

CC#C[C:1](C)=[S:2].CC(CN)S[OH:3]>>CC#C[C@@:1](C)([SH:2])[O:3]S[C@H](C)CN
broken O3–H4; formed C1–O3, S2–H4
barrier 1.40 ± 0.04 eV, energy change -0.22 ± 0.04 eV

C[SiH2]C1=[N:1][CH2:2]C[C@H](O)[C@@:3]1(N)[Br:4]>>C[SiH2]C1=[C:3](N)C(O)C[CH:2]=[NH+:1]1.[Br-:4]
broken C2–H5, C3–Br4; formed N1–H5
barrier 1.44 ± 0.03 eV, energy change 0.09 ± 0.04 eV

C[SiH2]C1=NC[CH2:1][C@H:2]([OH:3])[C@@]1(N)Br>>C[SiH2]C1=NC[CH:1]=[CH:2]C1(N)Br.[OH2:3]
broken C1–H4, C2–O3; formed O3–H4
barrier 3.31 ± 0.03 eV, energy change 0.60 ± 0.03 eV

C[SiH2][C:1]1=[N:2]CC[C@H](O)[C@]1(Br)[NH2:3]>>C[SiH2][C@:1]12[C@](Br)([C@@H](O)CC[NH:2]1)[NH:3]2
broken N3–H4; formed C1–N3, N2–H4
barrier 3.65 ± 0.03 eV, energy change 0.91 ± 0.03 eV

C[SiH2]C1=NCC[C@H:1]([OH:2])[C@@:3]1(N)Br>>C[SiH2]/C(=N/CC[CH:1]=[O:2])[CH:3](N)Br
broken C1–C3, O2–H4; formed C3–H4
barrier 4.45 ± 0.03 eV, energy change 0.77 ± 0.03 eV

C[N:2](C=[CH2:1])[N:3]=[CH2:4]>>C/[N:2]=C/[CH3:1].[N:3]#[CH:4]
broken N2–N3, C4–H5; formed C1–H5
barrier 1.57 ± 0.02 eV, energy change -0.79 ± 0.02 eV

C[N:2](C=[CH2:1])[N:3]=[CH2:4]>>C/[N:2]=C\[CH3:1].[N:3]#[CH:4]
broken N2–N3, C4–H5; formed C1–H5
barrier 1.84 ± 0.03 eV, energy change -0.64 ± 0.02 eV

C=[CH:1][N:2](C)N=[CH2:3]>>C=[CH:1][CH2:3]/N=[N:2]/C
broken C1–N2; formed C1–C3
barrier 2.80 ± 0.09 eV, energy change -0.12 ± 0.02 eV

C[CH:2]1C(=[O:4])[BH-:3]1/[S+]=[CH:1]/Br>>C/[CH:2]=C1\[BH:3]S[CH:1](Br)[O:4]1
broken C2–B3; formed C1–O4
barrier 0.25 ± 0.02 eV, energy change -2.62 ± 0.02 eV

CC1[BH-:2](/[S+]=[CH:1]/Br)[C:3]1=O>>C[C@@H]1[BH:2]S[C@H:1](Br)[C:3]1=O
broken B2–C3; formed C1–C3
barrier 0.40 ± 0.09 eV, energy change -3.15 ± 0.02 eV